[1,3] hydrogen shift: 25 computed examples (gas phase, electronic energies; closed-shell steps only; machine-learned potential, ±0.6 kcal/mol)

(barrier, reaction energy; kcal/mol)
- CC1=C=C(N)C(S)CO1 → CC1=CC(=N)C(S)CO1: 31, -41
- CC(=O)NCC(S)Br → C/C(O)=N\CC(S)Br: 47, +13
- NC(=O)C(Br)CS → N=C(O)C(Br)CS: 48, +14
- CC/C=C(\S)OCC → CCCC(=S)OCC: 49, -16
- CNC(C=C=C=O)N=O → CN/C(=C/C=C=O)N=O: 52, -29
- CCSC(=S)C(Cl)CO → CCS/C(S)=C(\Cl)CO: 57, +13
- NC(=O)CC(Br)C(F)(F)F → N/C(O)=C\C(Br)C(F)(F)F: 61, +20
- CS(=O)(=O)CCBr → C=S(=O)(O)CCBr: 63, +46
- CC(C)(N)/C=C/C=S → CC(C)([NH3+])/[C-]=C/C=S: 65, +62
- C=NS/C(Cl)=C/C(C)=C/O → C=NS/C(Cl)=C/C(C)C=O: 65, -4
- CCC(Br)CS(C)(=O)=O → C=S(=O)(O)CC(Br)CC: 66, +46
- COc1ccc(CC(Br)CN)cc1 → COc1ccc(C[C-](Br)C[NH3+])cc1: 67, +63
- C[C@@H]1[C@@H](SCS)[C@@]1(C)N → C[C-]1[C@@H](SCS)[C@@]1(C)[NH3+]: 68, +61
- C/C(N)=C(\N)F → CC(N)C(=N)F: 70, -7
- C/C=N/C(C)(C)C=C=O → C=CNC(C)(C)C=C=O: 70, +6
- O=N[C@@H]1CC(=O)[C@@H](F)CO1 → O=N[C@@H]1C=C(O)[C@@H](F)CO1: 70, +6
- NC(=O)CCBr → N/C(O)=C/CBr: 70, +20
- O=CCC(Br)c1cccs1 → O/C=C/C(Br)c1cccs1: 70, +8
- CC(=O)NCC(O)Br → C=C(O)NCC(O)Br: 71, +29
- C=NCC(C)C(C)=N → C=NC/C(C)=C(/C)N: 71, +5
- CC(=O)CC(Br)CC(C)=O → C=C(O)CC(Br)CC(C)=O: 71, +12
- CC(=O)CC[C@@H](Br)[C@@H]1CO1 → C=C(O)CC[C@@H](Br)[C@@H]1CO1: 71, +14
- [BH3-]O[N+](=O)/C=C\[SiH3] → [BH3-]O[N+](O)=C=C[SiH3]: 72, +27
- CN[C@@H]1CSC(=O)[C@H]1C → CNC1CSC(O)=C1C: 78, +19
- O=C1[C@@H]2C[C@@]1(Br)CC[C@@H]2Cl → OC1=C2C[C@@]1(Br)CC[C@@H]2Cl: 88, +44